Calculated barriers for different R in [R]C1=CCC1 with cyclopentadiene ([4+2] cycloaddition) (electronic energies, gas phase; relative to separate molecules; lowest routes found; ±0.7 kcal/mol)

R = difluoromethyl: C1=CCC=C1.FC(F)C1=CCC1 → FC(F)[C@]12CC[C@H]1[C@H]1C=C[C@@H]2C1

R,barrier / kcal/mol,reaction energy / kcal/mol
formyl,12.2,-29.7
phenyl,16.9,-26.2
silyl,14.9,-28.5
cyanomethyl,17.9,-31.4
difluoromethyl,15.8,-33.5